Calculated reactions (electronic energies, gas phase; closed-shell steps only; machine-learned potential, ±0.6 kcal/mol)

CC(/[C:2](C)=C(/NN)[CH3:1])[SH:3]>>C[C@@H]([C@@H:2](C)C(NN)=[CH2:1])[SH:3]
broken C1–H4, S3–H5; formed C2–H5, S3–H4
barrier 43.6 kcal/mol

C/C(N[NH2:1])=[C:2](/C)C(C)S>>C/C(=[NH+]\[NH-:1])[C@@H:2](C)[C@H](C)S
broken N1–H3; formed C2–H3
barrier 75.5 kcal/mol